Isomers, calculated energies in kJ/mol (gas phase, electronic energies; best shapes found; machine-learned potential)

isomer,energy
Fc1snc2[nH]cnc12,0
N#CNC1N=C1C(F)=S,236 ± 3
[NH-]C1=CN=C=C(F)[S+]=N1,399 ± 3
FC1=C=NC2NC2=NS1,412 ± 3
FC1=C=NC2N=C2NS1,426 ± 3
N#CC(F)=S=NC1=CN1,513 ± 9

isomer,energy
CC(C)=CCCC=N,0
CC1(C)[C@@H]2CC[C@H]1N2,24 ± 2
CCC1N=CC1(C)C,32 ± 2
CC(C)C1CC[C]N1,75 ± 2
C[C-]1C2CCC1[NH+]2C,312 ± 3

isomer,energy
CC1(C)CCCC1S,0
C=CC(C)(C)C(C)S,72 ± 2
C=CC(C)(S)C(C)C,76 ± 2
C[C@@H]1C[C@@]1(C)[C@@H](C)S,87 ± 2

isomer,energy
Nc1ccc(COB(O)O)cc1,0
NC1=C[C@@H]2OB(O)OC[C@H]2C=C1,102 ± 4
N=C1C=CC(COB(O)O)=CC1,120 ± 4

isomer,energy
C[C@@H]1CC[C@@](C#N)(ON)O1,0
C/C=C/CC(O)(C#N)ON,36 ± 3
C/C=C\CC(O)(C#N)ON,40 ± 3
CC(O)C/C=C(/C#N)ON,56 ± 3

isomer,energy
C[C@@]1(O)N[C@@H]1CS,0
C/C(CCS)=[NH+]/[O-],90 ± 2
C/C(=C/CS)NO,110 ± 2

isomer,energy
N[C@@H]1CC[C@@](F)(Cl)S1,0
N=CCCC(F)(S)Cl,68 ± 2
N/C=C/CC(F)(S)Cl,70 ± 2
NC(S)C/C=C(\F)Cl,92 ± 2

isomer,energy
OB(O)OCOc1ccccc1,0
OB1OCO[C@@H]2C=CC=C[C@H]2O1,131 ± 4
OB(O)OCOC1=CC=C=CC1,318 ± 4

isomer,energy
C[C@@H]1CNCO[C@H]1C,0
C=NC[C@@H](C)[C@H](C)O,47 ± 2
C=NCOC(C)CC,86 ± 2

isomer,energy
CC[C@@H](F)C#C[C@@H](C)N,0
CC[C@@H](F)/C=C1/N[C@@H]1C,19 ± 3
CC[C@@H](F)/C=C1/C[C@H]1N,21 ± 3
CC[C@@H](F)C1=C(N)[C@@H]1C,48 ± 3